Calculated relative energies of isomers, eV (gas phase, no zero-point energy; best shapes found; ±0.02 eV)

CCC/C(C)=C/C=N  0.00
C=C(CC=N)CCC  0.19
C=C(/C=N/C)CCC  0.24
C1CCC(C2CN2)C1  0.30
C=C(CCC)C1CN1  0.88
C=[NH+][CH-]C(=C)CCC  1.55